Loss of ethanol, calculated (gas phase, no zero-point energy; products apart; closed-shell steps only; machine-learned potential)

reaction energy, barrier in kcal/mol
CCOC(C)(CC)CCCl | C/C=C(\C)CCCl.CCO | 15.9 ± 0.7 | 66.8 ± 0.7
CCOC(C)(CC)CCCl | C=C(CC)CCCl.CCO | 17.3 ± 0.7 | 66.7 ± 0.7
COCC(C)CCO | C/C=C/OC.CCO | 21.5 ± 0.3 | 98.0 ± 2.0
CCOC(C)CS | C=CCS.CCO | 19.1 ± 0.5 | 70.3 ± 0.5
CCOC(C)(F)ON | C=C(F)ON.CCO | 33.6 ± 0.6 | 74.4 ± 0.6
CCOC(C)(CC)CCCl | CC/C(C)=C\CCl.CCO | 16.3 ± 0.7 | 65.0 ± 0.7
C=NC(=C)C(C)OCC | C=CC(=C)N=C.CCO | 16.3 ± 0.6 | 72.4 ± 0.6